[R]CC=C=O with formonitrile oxide ([3+2] cycloaddition): calculated barriers against R (gas phase, no zero-point energy; relative to separate molecules; lowest routes found; ±0.8 kcal/mol)

R = isopropyl: C#[N+][O-].CC(C)CC=C=O → CC(C)C/C=C1\OC=NO1

| R | barrier (kcal/mol) | reaction energy (kcal/mol) |
|---|---|---|
| phenyl | 19.4 | -38.0 |
| acetamido | 19.5 | -37.4 |
| 2-oxopropyl | 20.2 | -37.7 |
| isopropyl | 20.2 | -37.6 |
| hydroxymethyl | 21.2 | -36.8 |